Lowest calculated barriers found (gas phase, electronic energies; relative to separate molecules; products in contact)

{"reactant": "COC1=CC(=O)OC1=O.Cl", "reactions_kcal_mol": [{"product": "COC1=CC(O)(Cl)OC1=O", "reaction_energy": 5.7, "barrier": 30.1, "error": 0.7, "type": "addition"}, {"product": "COC1(Cl)CC(=O)OC1=O", "reaction_energy": -9.4, "barrier": 33.8, "error": 0.7, "type": "addition"}, {"product": "CO/C(=C/C(=O)O)C(=O)Cl", "reaction_energy": 3.1, "barrier": 34.7, "error": 0.7}]}

---

{"reactant": "C=C=CC(C)C(=C)CC", "reactions_kcal_mol": [{"product": "C#C[C@@H]1[C@@H](C)[C@@]1(C)CC", "reaction_energy": 4.3, "barrier": 45.2, "error": 0.4}]}

---

{"reactant": "CNC.O=C1C=CC(=O)O1", "reactions_kcal_mol": [{"product": "CN(C)C(=O)/C=C\\C(=O)O", "reaction_energy": -17.9, "barrier": 13.8, "error": 0.7}, {"product": "CN(C)C1(O)C=CC(=O)O1", "reaction_energy": -8.4, "barrier": 25.5, "error": 0.8, "type": "addition"}, {"product": "CN(C)C1CC(=O)OC1=O", "reaction_energy": -19.8, "barrier": 29.2, "error": 0.7, "type": "addition"}, {"product": "C[NH2+]C.O=C1C=C=C([O-])O1", "reaction_energy": 34.0, "barrier": 34.6, "error": 0.7, "type": "hydrogen transfer between molecules"}, {"product": "CNCC(=O)/C=C\\C(=O)O", "reaction_energy": -1.5, "barrier": 66.9, "error": 0.7}, {"product": "CNC(=O)/C=C\\C(=O)OC", "reaction_energy": -16.4, "barrier": 74.2, "error": 0.7}]}